Calculated reactions (electronic energies, gas phase; closed-shell steps only; machine-learned potential)

Reactant: CC1(Cl)CCOCSC1=O
Product: C=C1CCOCSC1=O.Cl
Barrier: 54.3 ± 0.7 kcal/mol

Reactant: CC1(Cl)CCOCSC1=O
Product: CC1=CCOCSC1=O.Cl
Barrier: 59.1 ± 0.7 kcal/mol

Reactant: CC1(Cl)CCOCSC1=O
Product: CC1(C(=O)Cl)CCOCS1
Barrier: 62.7 ± 0.7 kcal/mol

Reactant: CC1(Cl)CCOCSC1=O
Product: CC(Cl)(C=O)CCOC=S
Barrier: 66.0 ± 0.7 kcal/mol

Reactant: CC1(Cl)CCOCSC1=O
Product: C=CC(C)(Cl)C(=O)SCO
Barrier: 73.6 ± 0.7 kcal/mol

Reactant: CC1(Cl)CCOCSC1=O
Product: C=O.CC1(Cl)CCOC1=S
Barrier: 79.4 ± 0.7 kcal/mol

Reactant: CC1(Cl)CCOCSC1=O
Product: CCC(C)(Cl)C(=O)SC=O
Barrier: 96.3 ± 2.1 kcal/mol

---

Reactant: C=C1C[C@]1(NN)[C@@H](C)S
Product: C=C(C)/C(=N/N)C(C)S
Barrier: 41.4 ± 2.1 kcal/mol

Reactant: C=C1C[C@]1(NN)[C@@H](C)S
Product: C[C@@H](S)[C@@]12C[C@]1(C)NN2
Barrier: 74.9 ± 0.6 kcal/mol

Reactant: C=C1C[C@]1(NN)[C@@H](C)S
Product: C=C1CC1NN.CC=S
Barrier: 75.9 ± 0.6 kcal/mol

Reactant: C=C1C[C@]1(NN)[C@@H](C)S
Product: C[C@@H](S)[C@@]12C[C@]1(C)N2N
Barrier: 79.7 ± 0.7 kcal/mol

---

Reactant: COC1=C=C(C)C(N)OC1
Product: C=O.COC#C/C(C)=C\N
Barrier: 35.8 ± 0.7 kcal/mol

Reactant: COC1=C=C(C)C(N)OC1
Product: C=C(C#CC)OC.NC=O
Barrier: 37.3 ± 0.7 kcal/mol

Reactant: COC1=C=C(C)C(N)OC1
Product: CC1=C(C)C(N)OCC1=O
Barrier: 44.7 ± 0.7 kcal/mol

Reactant: COC1=C=C(C)C(N)OC1
Product: COC(=C=C(C)C=N)CO
Barrier: 48.4 ± 0.7 kcal/mol